Calculated reactions, lowest barriers found (gas phase, no zero-point energy; products apart, ions in contact; closed-shell steps only)

FC1=NCCC1C1CC1
- C=CCC1CCN=C1F: activation energy 69 ± 1 kcal/mol, ΔE = -6 ± 1 kcal/mol
- C=C(C)C1CCN=C1F: activation energy 73 ± 2 kcal/mol, ΔE = -8 ± 1 kcal/mol
- C1CC1.FC1=CCC=N1: activation energy 84 ± 1 kcal/mol, ΔE = 27 ± 1 kcal/mol
- C=N/C(F)=C(\C)C1CC1: activation energy 98 ± 1 kcal/mol, ΔE = 21 ± 1 kcal/mol
- C1=NCCC=1C1CC1.F: activation energy 109 ± 1 kcal/mol, ΔE = 84 ± 2 kcal/mol  (loss of hydrogen fluoride)

---

CC(C)C#CC(P)(Br)Br
- Br.CC(C)C#CC(=P)Br: activation energy 41 ± 2 kcal/mol, ΔE = 10 ± 1 kcal/mol  (loss of hydrogen bromide)
- CC(C)C(Br)=C=C(P)Br: activation energy 41 ± 2 kcal/mol, ΔE = -7 ± 1 kcal/mol  ([1,3] shift of a group)
- Br.CC(C)=C=C=C(P)Br: activation energy 44 ± 1 kcal/mol, ΔE = 17 ± 1 kcal/mol  (loss of hydrogen bromide)

---

CCC(F)OCF
- C/C=C/OCF.F: activation energy 57 ± 1 kcal/mol, ΔE = 21 ± 1 kcal/mol  (loss of hydrogen fluoride)
- C/C=C\F.OCF: activation energy 76 ± 1 kcal/mol, ΔE = 28 ± 1 kcal/mol
- C/C=C/F.OCF: activation energy 76 ± 1 kcal/mol, ΔE = 28 ± 1 kcal/mol
- C=O.CCC(F)F: activation energy 85 ± 1 kcal/mol, ΔE = 17 ± 1 kcal/mol  (loss of formaldehyde)
- CCC=O.FCF: activation energy 86 ± 1 kcal/mol, ΔE = 15 ± 1 kcal/mol
- CCCF.O=CF: activation energy 90 ± 1 kcal/mol, ΔE = 6 ± 1 kcal/mol
- CCC(=O)F.CF: activation energy 104 ± 1 kcal/mol, ΔE = 1 ± 1 kcal/mol  (loss of fluoromethane)
- CC(F)COCF: activation energy 106 ± 1 kcal/mol, ΔE = 8 ± 1 kcal/mol

---

C=C(C)NC(F)(Br)NC
- C=C(C)N/C(F)=[NH+]/C.[Br-]: activation energy 8 ± 1 kcal/mol, ΔE = 0 ± 1 kcal/mol  (dissociation)
- Br.C=C(C)/N=C(/F)NC: activation energy 14 ± 1 kcal/mol, ΔE = 12 ± 1 kcal/mol  (loss of hydrogen bromide)
- Br.C=C(C)N/C(F)=N/C: activation energy 53 ± 1 kcal/mol, ΔE = 8 ± 1 kcal/mol  (loss of hydrogen bromide)

---

C=CSC(=C\O)/C=C/S
- C[C@@H]1S[C@@]1(C=O)/C=C/S: activation energy 37 ± 1 kcal/mol, ΔE = -7 ± 1 kcal/mol
- OC=C=CC(S)CC=S: activation energy 40 ± 1 kcal/mol, ΔE = 21 ± 1 kcal/mol  ([3,3] sigmatropic shift)
- C=C.O=CC(=S)/C=C/S: activation energy 57 ± 1 kcal/mol, ΔE = 16 ± 1 kcal/mol  (loss of ethylene)
- C=CS/C(=C\O)CC=S: activation energy 64 ± 1 kcal/mol, ΔE = 5 ± 1 kcal/mol  ([1,3] hydrogen shift)
- C=CS/C(=C/C=S)CO: activation energy 64 ± 1 kcal/mol, ΔE = 7 ± 1 kcal/mol  ([1,5] hydrogen shift)
- O[C@@H]1C2=C[C@H](S)C[C@@H]1S2: activation energy 68 ± 1 kcal/mol, ΔE = 38 ± 1 kcal/mol

---

C=CC([SiH3])CO
- C=CC=C.O[SiH3]: activation energy 36 ± 1 kcal/mol, ΔE = -12 ± 1 kcal/mol  (loss of butadiene)
- C/C=C/[SiH3].C=O: activation energy 43 ± 1 kcal/mol, ΔE = 17 ± 1 kcal/mol  (loss of formaldehyde)
- C=CC(=C)[SiH3].O: activation energy 64 ± 1 kcal/mol, ΔE = 8 ± 1 kcal/mol  (loss of water)
- C[C@@H]1OC[C@H]1[SiH3]: activation energy 70 ± 1 kcal/mol, ΔE = 7 ± 1 kcal/mol
- [SiH3]C1CCOC1: activation energy 77 ± 1 kcal/mol, ΔE = -8 ± 1 kcal/mol
- C=CC[SiH3].C=O: activation energy 91 ± 1 kcal/mol, ΔE = 18 ± 1 kcal/mol  (loss of formaldehyde)

---

CCC/C(O)=C\Cl
- CCCC(=O)CCl: activation energy 55 ± 1 kcal/mol, ΔE = -10 ± 1 kcal/mol  ([1,3] hydrogen shift)
- C=C.C=C(O)CCl: activation energy 61 ± 1 kcal/mol, ΔE = 25 ± 1 kcal/mol  (loss of ethylene)
- CCC=C=CCl.O: activation energy 86 ± 1 kcal/mol, ΔE = 29 ± 1 kcal/mol  (loss of water)
- CCC.O=C=CCl: activation energy 91 ± 1 kcal/mol, ΔE = 25 ± 1 kcal/mol
- CCC/C(Cl)=C\O: activation energy 93 ± 1 kcal/mol, ΔE = 1 ± 1 kcal/mol
- OC1(CCl)CCC1: activation energy 103 ± 1 kcal/mol, ΔE = 3 ± 1 kcal/mol

---

COC(F)N=C=S
- CO/C=N/C(F)=S: activation energy 45 ± 1 kcal/mol, ΔE = 6 ± 1 kcal/mol  ([1,3] shift of a group)
- COC(=S)/N=C/F: activation energy 50 ± 1 kcal/mol, ΔE = 5 ± 1 kcal/mol  ([1,3] shift of a group)
- C=O.F/C=N/C=S: activation energy 60 ± 1 kcal/mol, ΔE = 32 ± 1 kcal/mol  (loss of formaldehyde)
- CO/C(F)=N/C=S: activation energy 68 ± 1 kcal/mol, ΔE = 8 ± 1 kcal/mol  ([1,3] hydrogen shift)
- FC1N=C(S)CO1: activation energy 74 ± 1 kcal/mol, ΔE = -6 ± 1 kcal/mol
- CSC#N.O=CF: activation energy 75 ± 1 kcal/mol, ΔE = 1 ± 1 kcal/mol
- CF.O=CN=C=S: activation energy 76 ± 1 kcal/mol, ΔE = 8 ± 1 kcal/mol  (loss of fluoromethane)